[1,5] hydrogen shift, calculated barrier and reaction energy (gas phase, no zero-point energy; closed-shell steps only; ±0.6 kcal/mol)

barrier, reaction energy in kcal/mol
COCC(=N)/C(Cl)=N\O → COC/C(N)=C(\Cl)N=O: 9, +6
C#C/C=C(/CC)C(CF)OS → C=C=C/C(CC)=C(\CF)OS: 50, +2
CC1=NC(=S)CCC1 → C=C1CCCC(S)=N1: 72, +2
NC1=CCSC1=S → Nc1ccsc1S: 79, -1
CC1=CCC(O)=C1F → CC1=C(F)C(=O)CC1: 87, -15
CC1N=C(C#N)C[SiH2]1 → CC1=NC(=C=N)C[SiH2]1: 95, +21